Computed activation energies (electronic energies, gas phase; relative to separate molecules; closed-shell steps only; machine-learned potential)

From FC(Cl)C1=NC1.PC1=CCC=C1

| product | barrier (kcal/mol) | kind |
|---|---|---|
| F[C@H](Cl)[C@@H]1CN1C1(P)C=CC=C1 | 26.8 ± 0.8 | addition |
| F[C@](Cl)(C1=NC1)[C@@]1(P)C=CCC1 | 41.3 ± 2.2 | addition |
| F[C@](Cl)(C1=NC1)[C@@H]1C=C(P)CC1 | 48.0 ± 0.8 | addition |
| F[C@H](Cl)C1=N[C@@H]1[C@@H]1C=C(P)CC1 | 50.2 ± 0.8 | addition |

From C[C@H]1[C@H]2C[C@@H]2CO[C@H]1O

| product | barrier (kcal/mol) | kind |
|---|---|---|
| C[C@H]1C=CCCO[C@H]1O | 38.5 ± 0.4 |  |

From CCc1n[nH]c(=O)n1S

| product | barrier (kcal/mol) | kind |
|---|---|---|
| CCc1nnc(O)n1S | 60.0 ± 0.6 | [1,3] hydrogen shift |
| CCc1[nH]nc([O-])[n+]1S | 61.3 ± 0.6 | [1,2] hydrogen shift |
| CCC(/N=N\C=O)=N\S | 76.6 ± 0.6 |  |

From CN(CSCO)C(N)=O

| product | barrier (kcal/mol) | kind |
|---|---|---|
| CN(CSCO)C(=N)O | 46.7 ± 0.6 | [1,3] hydrogen shift |
| C=O.CN(CS)C(N)=O | 52.3 ± 0.7 | loss of formaldehyde |
| C[NH+](CSCO)C(=N)[O-] | 52.9 ± 0.6 | [1,3] hydrogen shift |
| CN(C)C(N)=O.OC=S | 73.6 ± 0.7 |  |
| CN1[C@H](SCO)[C@@]1(N)O | 74.0 ± 0.6 |  |
| C/N=C\SCO.N[C]O | 90.3 ± 0.6 |  |

From CC#C[SiH](C)CC

| product | barrier (kcal/mol) | kind |
|---|---|---|
| C=C.CC=C=[SiH]C | 67.0 ± 0.5 | loss of ethylene |
| CC[Si]1(C)C=C1C | 78.4 ± 2.1 |  |
| CC1=C[SiH](C)CC1 | 83.2 ± 2.1 |  |
| C=C=C=[SiH]C.CC | 87.0 ± 0.5 | loss of ethane |
| C.C=C=C=[SiH]CC | 88.8 ± 0.5 | loss of methane |

From C=C(S)N=C=C(F)[SiH3]

| product | barrier (kcal/mol) | kind |
|---|---|---|
| C=C([S-])[N+]#CC(F)[SiH3] | 27.5 ± 0.6 | [1,5] hydrogen shift |
| F/C([SiH3])=C1\CC(S)=N1 | 30.5 ± 0.6 | ring closure (ring of 4) |
| C#CS.N#CC(F)[SiH3] | 52.0 ± 0.6 |  |
| C/C(S)=N/C1=C(F)[SiH2]1 | 58.0 ± 0.6 |  |

From NC1=CC=C=C2NCC21

| product | barrier (kcal/mol) | kind |
|---|---|---|
| NC1=C/CNC#C/C=C\1 | 18.4 ± 0.6 | ring opening |
| NC1=C2CNC2=CC=C1 | 43.0 ± 0.6 |  |
| NC1=CC=CC2=NCC12 | 43.1 ± 0.6 | [1,3] hydrogen shift |

From CC(SP(C)F)/C(S)=C(/O)S

| product | barrier (kcal/mol) | kind |
|---|---|---|
| C/C=C(\S)C(O)=S.CP(F)S | 25.8 ± 0.8 |  |
| CC(SP(C)F)C(S)=C=S.O | 44.4 ± 0.8 | loss of water |
| C[C@H](SP(C)F)[C@H](S)C(O)=S | 50.3 ± 0.8 | [1,3] hydrogen shift |
| C/C(SP(C)F)=C(\S)C(O)=S.[H][H] | 55.8 ± 0.8 | loss of hydrogen |
| CC(SP(C)F)C(=S)C(=O)S.[H][H] | 63.6 ± 0.8 | loss of hydrogen |

From C/N=N/CC(=C=O)/C(C)=C\O

| product | barrier (kcal/mol) | kind |
|---|---|---|
| C/N=N/C/C(C=O)=C(\C)C=O | 37.7 ± 0.8 | [1,5] hydrogen shift |
| C/C(C=C=O)=C/O.[CH]/N=N/C | 76.8 ± 0.8 |  |

From CC(=N)C(O)(F)N=S

| product | barrier (kcal/mol) | kind |
|---|---|---|
| N=C1CSNC1(O)F | 42.3 ± 2.1 |  |
| CC(=N)C(=O)N=S.F | 45.9 ± 2.1 | loss of hydrogen fluoride |
| C=C([NH-])C(O)(F)[NH+]=S | 48.2 ± 2.1 | [1,4] hydrogen shift |
| CC(=N)/C(F)=N/SO | 57.4 ± 2.1 | [1,3] shift of a group |

From C=CCPC.OC(=S)CCS

| product | barrier (kcal/mol) | kind |
|---|---|---|
| CPCC(C)SC(=O)CCS | 25.2 ± 0.8 | addition |
| CP1C[C@H]1C[C@](O)(S)CCS | 42.8 ± 0.8 |  |
| CPCC(C)SCCC(O)=S | 44.8 ± 0.8 | addition |
| CPCCCC(S)CC(O)=S | 85.3 ± 0.9 | addition |
| CPC[C@H](C)[C@H](S)CC(O)=S | 85.7 ± 0.8 | addition |

From CC[C@H]1[C@@H]2NCCN12

| product | barrier (kcal/mol) | kind |
|---|---|---|
| CCC1C=NCCN1 | 77.2 ± 0.6 |  |